[R]C#C with methylborane (addition): computed barriers for 7 substituents R (gas phase, electronic energies; relative to separate molecules; lowest routes found; from a machine-learned potential)

R = methoxymethyl: BC.C#CCOC → CB/C=C/COC

| R | barrier (kJ/mol) | reaction energy (kJ/mol) |
|---|---|---|
| 4-aminophenyl | -5 ± 3 | -223 ± 3 |
| isopropyl | -15 ± 2 | -214 ± 2 |
| dimethylphosphino | -7 ± 2 | -203 ± 2 |
| ethyl | -13 ± 2 | -213 ± 2 |
| methoxymethyl | -2 ± 2 | -214 ± 2 |
| 4-methoxyphenyl | -6 ± 4 | -222 ± 4 |
| bromo | 0 ± 1 | -255 ± 1 |